Calculated reactions, lowest barriers found (electronic energies, gas phase; products apart; closed-shell steps only)

Start: CC(=O)OC(C[SiH3])B(O)O

| product | reaction energy (eV) | barrier (eV) | kind |
|---|---|---|---|
| C[C@H]1O[SiH2]C[C@H](B(O)O)O1 | -0.89 ± 0.03 | 1.88 ± 0.03 |  |
| C=CB(O)O.CC(=O)O[SiH3] | -0.31 ± 0.03 | 1.89 ± 0.03 |  |
| CC(=O)O.OB(O)/C=C/[SiH3] | 0.65 ± 0.03 | 1.97 ± 0.03 | loss of acetic acid |
| CC(=O)OB(O)C(O)C[SiH3] | 0.39 ± 0.03 | 2.69 ± 0.03 |  |

* * *

Start: CC(=O)OC(CCN)CCO

| product | reaction energy (eV) | barrier (eV) | kind |
|---|---|---|---|
| CC(=O)O.NCC/C=C/CO | 0.70 ± 0.03 | 2.15 ± 0.03 | loss of acetic acid |
| C=CC(CCN)OC(C)=O.O | 0.56 ± 0.03 | 2.96 ± 0.03 | loss of water |
| C=N.CC(=O)OC(C)CCO | 0.86 ± 0.03 | 3.74 ± 0.09 |  |
| C=O.CC(=O)OC(C)CCN | 0.75 ± 0.03 | 4.03 ± 0.03 | loss of formaldehyde |

* * *

Start: CC(=O)OC(CC(C)(C)C)C(C)=O

| product | reaction energy (eV) | barrier (eV) | kind |
|---|---|---|---|
| C=C1O[C@](C)(O)O[C@H]1CC(C)(C)C | 0.75 ± 0.02 | 2.42 ± 0.02 |  |
| C=C(O)OC(CC(C)(C)C)C(C)=O | 1.21 ± 0.02 | 3.25 ± 0.02 | [1,3] hydrogen shift |

* * *

Start: CC(=O)OC(C)c1ccccc1

| product | reaction energy (eV) | barrier (eV) | kind |
|---|---|---|---|
| C=Cc1ccccc1.CC(=O)O | 0.67 ± 0.02 | 2.13 ± 0.02 | loss of acetic acid |
| C=C1O[C@H](C)[C@@]2(C=CC=CC2)O1 | 2.05 ± 0.02 | 3.33 ± 0.02 |  |
| C[C@H]1O[C@]2(C)O[C@H]3C=C[C@@H]2C1=C3 | 2.89 ± 0.03 | 3.42 ± 0.02 |  |
| CC1=C2C=CC=C[C@H]2[C@@](C)(O)O1 | 1.35 ± 0.02 | 3.74 ± 0.03 |  |